Lowest calculated barriers found (electronic energies, gas phase; products apart; closed-shell steps only)

Reactant: COCCN(C)C(=O)CCC(=O)O
Product: COCCN(C)C(=O)CC=C=O.O
Barrier: 81.3 ± 0.9 kcal/mol
Reaction energy: 41.4 ± 0.9 kcal/mol

Reactant: CN(C[N+](=O)[O-])C(=O)CF
Product: C=NC.O=NOC(=O)CF
Barrier: 40.2 ± 0.7 kcal/mol
Reaction energy: 26.8 ± 0.7 kcal/mol

Reactant: CN(C[N+](=O)[O-])C(=O)CF
Product: CN(CON=O)C(=O)CF
Barrier: 47.7 ± 0.7 kcal/mol
Reaction energy: 0.4 ± 0.7 kcal/mol

Reactant: CN(C[N+](=O)[O-])C(=O)CF
Product: O=C(CF)N1CON(O)C1
Barrier: 62.2 ± 2.1 kcal/mol
Reaction energy: 7.2 ± 0.7 kcal/mol

Reactant: CN(C[N+](=O)[O-])C(=O)CF
Product: CN(/C=[N+](\[O-])O)C(=O)CF
Barrier: 66.4 ± 0.7 kcal/mol
Reaction energy: 15.3 ± 0.7 kcal/mol

Reactant: CN(C)C(=O)CCF
Product: C=CC(=O)N(C)C.F
Barrier: 60.2 ± 0.6 kcal/mol
Reaction energy: 13.9 ± 0.6 kcal/mol

Reactant: CN(C)C(=O)CCF
Product: C[NH+](C)/C([O-])=C/CF
Barrier: 70.1 ± 0.6 kcal/mol
Reaction energy: 35.4 ± 0.6 kcal/mol

Reactant: CN(C)C(=O)CCF
Product: C/N=C(\CCF)OC
Barrier: 72.8 ± 0.6 kcal/mol
Reaction energy: 18.0 ± 0.6 kcal/mol

Reactant: CN(C)C(=O)CCF
Product: CN(C)[C@]1(O)C[C@@H]1F
Barrier: 80.6 ± 0.6 kcal/mol
Reaction energy: 38.6 ± 0.6 kcal/mol

Reactant: CN(C)C(=O)CCF
Product: CN1CC1(O)CCF
Barrier: 80.7 ± 0.6 kcal/mol
Reaction energy: 32.9 ± 0.6 kcal/mol

Reactant: CN(C)C(=O)CCF
Product: CN(C)CCC(=O)F
Barrier: 86.0 ± 0.6 kcal/mol
Reaction energy: 2.7 ± 0.6 kcal/mol

Reactant: CN(C)C(=O)CCF
Product: C=NC.O=CCCF
Barrier: 92.5 ± 0.6 kcal/mol
Reaction energy: 38.5 ± 0.6 kcal/mol

Reactant: CC(=O)N(C)CBr
Product: C=[N+](C)C(C)([O-])Br
Barrier: 34.1 ± 0.5 kcal/mol
Reaction energy: 32.4 ± 0.5 kcal/mol

Reactant: CC(=O)N(C)CBr
Product: C=C(O)N(C)CBr
Barrier: 66.9 ± 0.5 kcal/mol
Reaction energy: 22.8 ± 0.5 kcal/mol

Reactant: CC(=O)N(C)CBr
Product: C=C=O.CNCBr
Barrier: 75.9 ± 0.5 kcal/mol
Reaction energy: 38.3 ± 0.5 kcal/mol

Reactant: CC(=O)N(C)CBr
Product: C=NC(C)=O.CBr
Barrier: 87.5 ± 0.7 kcal/mol
Reaction energy: 28.3 ± 0.5 kcal/mol

Reactant: CC(=O)N(C)CBr
Product: C/N=C\Br.CC=O
Barrier: 91.5 ± 0.5 kcal/mol
Reaction energy: 35.2 ± 0.5 kcal/mol

Reactant: CC(=O)N(C)CBr
Product: C=NCBr.CC=O
Barrier: 92.3 ± 0.5 kcal/mol
Reaction energy: 38.4 ± 0.5 kcal/mol

Reactant: COC(=O)CN(C)C(=O)CC1CCC1
Product: COC1(O)CN(C)/C(=C/C2CCC2)O1
Barrier: 62.3 ± 1.0 kcal/mol
Reaction energy: 29.7 ± 1.0 kcal/mol

Reactant: COC(=O)CN(C)C(=O)CC1CCC1
Product: COC(=O)CN(C)/C(O)=C/C1CCC1
Barrier: 67.6 ± 1.0 kcal/mol
Reaction energy: 24.5 ± 1.0 kcal/mol

Reactant: COC(=O)CN(C)C(=O)CC1CCC1
Product: COC(=O)C[NH+](C)/C([O-])=C/C1CCC1
Barrier: 75.0 ± 1.0 kcal/mol
Reaction energy: 38.7 ± 1.0 kcal/mol

Reactant: CC(C)CN(C)C(=O)CCCl
Product: CC(C)CN(C)/C(O)=C/CCl
Barrier: 59.4 ± 0.8 kcal/mol
Reaction energy: 20.9 ± 0.8 kcal/mol

Reactant: CC(C)CN(C)C(=O)CCCl
Product: C=CC(=O)N(C)CC(C)C.Cl
Barrier: 60.6 ± 0.8 kcal/mol
Reaction energy: 20.1 ± 0.8 kcal/mol

Reactant: CC(C)CN(C)C(=O)CCCl
Product: C=NCC(C)C.O=CCCCl
Barrier: 92.8 ± 0.8 kcal/mol
Reaction energy: 38.9 ± 0.8 kcal/mol